Easiest reactions found, calculated (electronic energies, gas phase; products apart; closed-shell steps only; machine-learned potential)

Reactions of N#Cc1ccc(C[C@@H](O)[C@@H](O)[C@H]2CO2)cc1
* N#Cc1ccc(C[C@@H](O)[C@@H](O)CC=O)cc1, Ea = 65.0 ± 2.3 kcal/mol; reaction energy -24.0 ± 1.1 kcal/mol
* N#Cc1ccc(CCO)cc1.O=CC1CO1, Ea = 96.1 ± 1.1 kcal/mol; reaction energy 20.1 ± 1.1 kcal/mol
* N#Cc1ccc(CC=O)cc1.OCC1CO1, Ea = 99.8 ± 1.1 kcal/mol; reaction energy 19.3 ± 1.1 kcal/mol

Reactions of C#CCC[C@@H](O)[C@H](O)N(C)C
* C#CCCC(O)C=O.CNC, Ea = 36.3 ± 0.8 kcal/mol; reaction energy 16.4 ± 0.8 kcal/mol  (loss of dimethylamine)
* C#CCC/C=C(/O)N(C)C.O, Ea = 78.6 ± 0.8 kcal/mol; reaction energy 14.2 ± 0.8 kcal/mol  (loss of water)
* C.C#CCCC(O)/C(O)=N\C, Ea = 88.7 ± 2.1 kcal/mol; reaction energy 1.6 ± 0.8 kcal/mol  (loss of methane)